Calculated reaction path (gas phase, no zero-point energy; machine-learned potential, ±0.7 kcal/mol)

NOC(=S)[C@@H]1ON[C@H]1O → NO/C([S-])=C/C(O)[NH+]=O (ring opening)

15
reactant, positions in Å
N 0.877 3.039 0.250
O 0.446 1.751 0.716
C 0.653 0.733 -0.108
S 1.470 0.771 -1.517
C -0.026 -0.496 0.441
O 0.791 -1.665 0.320
N -0.122 -2.249 -0.689
C -1.063 -1.124 -0.509
O -2.270 -1.521 0.033
H 1.347 3.403 1.072
H 1.590 2.832 -0.457
H -0.367 -0.324 1.462
H 0.384 -2.129 -1.565
H -1.274 -0.548 -1.406
H -2.094 -2.282 0.593

15
transition state, 38.0 kcal/mol above the reactant
N 1.627 2.744 0.617
O 0.566 1.819 0.845
C 0.322 0.908 -0.127
S 1.079 0.853 -1.597
C -0.694 0.000 0.264
O 0.479 -1.776 0.686
N 0.099 -1.992 -0.566
C -1.109 -1.181 -0.630
O -2.207 -1.847 -0.101
H 2.472 2.177 0.667
H 1.551 2.997 -0.368
H -1.349 0.282 1.080
H 0.810 -1.703 -1.240
H -1.361 -0.898 -1.650
H -1.942 -2.194 0.757

15
product, 16.5 kcal/mol relative to the reactant
N 1.398 3.026 0.158
O 0.497 2.004 0.589
C 0.304 0.960 -0.248
S 1.041 0.776 -1.721
C -0.600 0.023 0.313
O 0.137 -2.759 0.792
N 0.166 -1.851 -0.062
C -1.070 -1.143 -0.471
O -2.164 -1.825 -0.016
H 2.281 2.543 0.005
H 1.085 3.270 -0.780
H -0.849 0.057 1.364
H 1.051 -1.469 -0.408
H -1.093 -0.985 -1.546
H -1.844 -2.434 0.669

Bond lengths, start to saddle to product (Å; atoms in order): C5–O6 1.43, 2.17, 2.92


CN(O)P1CCCC1 → CN1O[PH]12CCCC2

20
reactant, positions in Å
C 0.125 2.416 0.911
N -0.428 1.071 0.909
O -1.062 0.868 2.182
P 0.801 -0.196 0.795
C -0.357 -1.621 0.533
C -0.344 -1.976 -0.961
C -0.035 -0.698 -1.734
C 1.153 -0.061 -1.013
H 0.872 2.563 1.703
H -0.689 3.123 1.048
H 0.596 2.604 -0.052
H -0.361 0.950 2.850
H -0.078 -2.462 1.164
H -1.337 -1.269 0.855
H 0.443 -2.709 -1.156
H -1.288 -2.425 -1.270
H 0.187 -0.898 -2.782
H -0.891 -0.023 -1.691
H 1.360 0.966 -1.311
H 2.063 -0.639 -1.195

20
transition state, 42.6 kcal/mol above the reactant
C -0.045 2.616 0.994
N -0.629 1.282 0.970
O -0.813 0.797 2.316
P 0.409 -0.005 0.734
C -0.646 -1.465 0.474
C -0.270 -2.049 -0.893
C 0.160 -0.883 -1.786
C 1.143 -0.049 -0.959
H 0.845 2.663 1.630
H -0.793 3.297 1.393
H 0.202 2.917 -0.025
H 0.589 0.143 2.234
H -0.541 -2.169 1.296
H -1.666 -1.078 0.495
H 0.567 -2.742 -0.783
H -1.098 -2.606 -1.326
H 0.606 -1.229 -2.719
H -0.710 -0.274 -2.036
H 1.307 0.961 -1.332
H 2.114 -0.544 -0.891

20
product, 15.0 kcal/mol relative to the reactant
C 0.057 2.749 1.036
N -0.639 1.504 0.761
O -0.770 0.683 2.064
P 0.170 0.059 0.785
C -0.783 -1.460 0.496
C -0.297 -2.104 -0.798
C 0.110 -0.957 -1.727
C 0.998 -0.043 -0.887
H 0.931 2.619 1.678
H -0.635 3.439 1.515
H 0.364 3.171 0.078
H 1.313 -0.111 1.579
H -0.736 -2.095 1.378
H -1.814 -1.109 0.410
H 0.575 -2.732 -0.599
H -1.064 -2.740 -1.238
H 0.609 -1.320 -2.624
H -0.785 -0.415 -2.043
H 1.143 0.945 -1.327
H 1.983 -0.500 -0.756

Changing bonds at start, saddle and product (Å; atoms numbered as listed): O3–H12 0.97, 1.55, 2.28; O3–P4 2.55, 2.15, 1.71; P4–H12 2.62, 1.52, 1.40


COc1ccc(S(C)=O)o1 → [CH2-][S+](O)c1ccc(OC)o1 ([1,3] hydrogen shift)

18
reactant, positions in Å
C 1.354 0.279 -0.642
C 1.055 0.996 0.568
C -0.289 0.875 0.732
O -0.857 0.153 -0.256
C 0.175 -0.211 -1.085
O -1.163 1.298 1.639
C -0.565 2.051 2.688
S -0.199 -1.097 -2.564
C -0.667 -2.638 -1.766
O 1.113 -1.326 -3.208
H 2.303 0.145 -1.128
H 1.741 1.518 1.209
H -1.371 2.339 3.352
H -0.075 2.938 2.287
H 0.162 1.440 3.225
H 0.209 -3.019 -1.244
H -0.979 -3.321 -2.551
H -1.489 -2.446 -1.077

18
transition state, 51.0 kcal/mol above the reactant
C 1.187 0.120 -0.662
C 1.033 0.919 0.523
C -0.309 1.007 0.724
O -1.006 0.341 -0.219
C -0.066 -0.200 -1.055
O -1.083 1.591 1.630
C -0.353 2.268 2.647
S -0.654 -1.129 -2.416
C -0.798 -2.733 -1.744
O 0.696 -1.529 -3.131
H 2.093 -0.170 -1.160
H 1.809 1.359 1.121
H -1.092 2.692 3.316
H 0.258 3.059 2.214
H 0.282 1.565 3.188
H -0.800 -2.743 -0.658
H 0.501 -2.566 -2.569
H -1.640 -3.268 -2.176

18
product, 29.3 kcal/mol relative to the reactant
C 1.231 0.183 -0.806
C 1.114 0.939 0.405
C -0.196 0.832 0.760
O -0.897 0.084 -0.109
C -0.002 -0.321 -1.067
O -0.930 1.289 1.769
C -0.195 2.088 2.687
S -0.654 -1.221 -2.425
C -1.661 -2.255 -1.710
O 0.908 -1.751 -2.920
H 2.106 0.042 -1.414
H 1.888 1.470 0.928
H -0.902 2.402 3.446
H 0.224 2.958 2.182
H 0.607 1.505 3.142
H -1.457 -2.671 -0.736
H 1.276 -2.290 -2.206
H -2.403 -2.695 -2.357

Changing bonds at start, saddle and product (Å; atoms numbered as listed): C9–H16 1.09, 1.09, 1.08; O10–H16 2.75, 3.14, 3.35